Computed reactant, transition state and product (electronic energies, gas phase; from a machine-learned potential, ±0.6 kcal/mol)

BrC1=CCC[SiH2]S1 → S=C(Br)C1CC[SiH2]1 ([1,3] shift of a group)

Start (Å)
Br -2.521 -1.533 2.048
C -0.958 -0.911 1.175
C -0.560 0.357 1.322
C 0.685 0.874 0.657
C 0.565 0.874 -0.880
Si 0.050 -0.814 -1.515
S -0.105 -2.102 0.194
H -1.165 1.025 1.919
H 1.525 0.237 0.942
H 0.898 1.879 1.018
H 1.515 1.171 -1.328
H -0.182 1.606 -1.192
H -1.254 -0.751 -2.202
H 1.046 -1.443 -2.402

Saddle point (Å), 46.6 kcal/mol above the start
Br -2.441 -1.852 1.203
C -0.660 -1.131 0.899
C -0.593 0.253 0.981
C 0.713 0.956 0.674
C 1.002 0.705 -0.840
Si -0.479 -0.382 -1.150
S 0.625 -2.176 0.558
H -1.486 0.809 1.228
H 1.508 0.537 1.290
H 0.617 2.017 0.888
H 1.960 0.228 -1.014
H 0.951 1.627 -1.417
H -1.672 0.424 -1.508
H -0.508 -1.548 -2.036

Product (Å), +26.9 kcal/mol from the start
Br -2.146 -2.196 1.460
C -0.454 -1.339 1.105
C -0.652 0.048 0.664
C 0.638 0.906 0.537
C 1.052 0.654 -0.944
Si -0.709 0.106 -1.255
S 0.924 -2.164 1.228
H -1.492 0.507 1.179
H 1.400 0.627 1.263
H 0.374 1.952 0.686
H 1.760 -0.169 -1.013
H 1.452 1.517 -1.469
H -1.605 1.179 -1.726
H -1.008 -1.157 -1.957

Bond lengths, start to saddle to product (Å; atoms in order): Si6–S7 2.15, 2.71, 3.74; C3–Si6 3.13, 2.23, 1.92


C=CC(OC#N)[N+](=O)[O-] → N#CO/C=C/CON=O ([2,3] sigmatropic shift)

Start (Å)
C 0.342 -1.056 -1.934
C 0.779 -0.594 -0.767
C -0.070 0.255 0.105
O 0.695 1.376 0.510
C 0.022 2.287 1.148
N -0.563 3.119 1.701
N -0.472 -0.543 1.346
O 0.167 -0.384 2.363
O -1.407 -1.304 1.170
H -0.648 -0.823 -2.298
H 0.968 -1.684 -2.550
H 1.766 -0.817 -0.383
H -1.010 0.555 -0.350

Saddle point (Å), 38.5 kcal/mol above the start
C -0.089 -1.243 -1.383
C 0.854 -0.343 -0.922
C 0.319 0.697 -0.206
O 1.153 1.445 0.588
C 0.611 2.484 1.157
N 0.171 3.425 1.669
N -0.771 -0.817 1.087
O -1.175 -0.776 2.227
O -0.858 -1.860 0.396
H -1.076 -0.904 -1.659
H 0.206 -2.210 -1.761
H 1.879 -0.635 -0.744
H -0.655 1.126 -0.388

Product (Å), -1.3 kcal/mol from the start
C -0.403 -1.241 -0.695
C 0.716 -0.319 -0.356
C 0.513 0.982 -0.219
O 1.592 1.813 0.096
C 1.309 3.072 0.203
N 1.088 4.205 0.304
N -1.624 -1.716 1.232
O -1.780 -2.448 2.128
O -0.608 -2.203 0.349
H -1.330 -0.692 -0.862
H -0.177 -1.828 -1.583
H 1.706 -0.730 -0.207
H -0.434 1.491 -0.331

Changing bonds at start, saddle and product (Å; atoms numbered as listed): C3–N7 1.53, 2.27, 3.73; C1–O9 3.57, 2.03, 1.43


CN1C=CC(N)C1=C=O → CN(C#CO)/C=C\C=N

Start (Å)
C -0.376 2.003 0.911
N -0.874 0.782 0.299
C -1.091 -0.315 1.144
C -0.654 -1.479 0.654
C 0.070 -1.278 -0.653
N 1.425 -1.804 -0.589
C -0.111 0.242 -0.793
C 0.315 0.948 -1.815
O 0.758 1.535 -2.724
H -0.402 2.811 0.183
H 0.649 1.892 1.281
H -1.031 2.272 1.737
H -1.612 -0.138 2.072
H -0.789 -2.450 1.100
H -0.427 -1.800 -1.472
H 1.963 -1.292 0.100
H 1.896 -1.707 -1.478

Saddle point (Å), 55.0 kcal/mol above the start
C -1.390 2.148 0.615
N -0.951 0.833 0.183
C -0.771 -0.156 1.127
C -0.052 -1.266 0.862
C 0.299 -1.628 -0.524
N 1.493 -1.942 -0.948
C 0.006 0.792 -0.828
C 1.242 0.731 -0.987
O 2.366 0.281 -1.322
H -1.805 2.683 -0.234
H -0.556 2.727 1.025
H -2.163 2.036 1.372
H -1.233 0.018 2.088
H 0.108 -2.008 1.630
H -0.549 -1.831 -1.179
H 2.216 -0.882 -1.032
H 1.448 -2.313 -1.891

Product (Å), +38.7 kcal/mol from the start
C -1.221 2.099 0.817
N -0.677 0.843 0.315
C -0.802 -0.292 1.099
C -0.313 -1.539 0.940
C 0.488 -2.090 -0.138
N 0.853 -3.321 -0.082
C 0.170 0.926 -0.730
C 0.948 1.106 -1.630
O 1.658 1.198 -2.736
H -1.526 2.712 -0.026
H -0.485 2.646 1.408
H -2.092 1.890 1.432
H -1.417 -0.107 1.970
H -0.577 -2.249 1.711
H 0.743 -1.445 -0.974
H 2.569 1.405 -2.511
H 1.391 -3.558 -0.912

Bond lengths, start to saddle to product (Å; atoms in order): C5–C7 1.54, 2.46, 3.09; N6–H16 1.01, 1.29, 5.58; O9–H16 4.17, 1.21, 0.96